Reactions found by calculation (electronic energies, gas phase; products apart, ions in contact; closed-shell steps only)

CC[C@:1]([C@H](O)[C@H](C)[NH2:4])([OH:2])[Br:3] → CC[C:1]([C@H](O)[C@H](C)[NH3+:4])=[O:2].[Br-:3] (loss of bromide): broken C1–Br3, O2–H5; formed N4–H5; barrier 49 ± 3 kJ/mol; reaction energy -13 ± 3 kJ/mol

CC[C@:1]([C@H](O)[C@H](C)N)([OH:2])[Br:3] → CC[C:1]([C@H](O)[C@H](C)N)=[O:2].[BrH:3] (loss of hydrogen bromide): broken C1–Br3, O2–H4; formed Br3–H4; barrier 154 ± 3 kJ/mol; reaction energy 55 ± 3 kJ/mol

CC[C@](O)(Br)[C@H](O)[C@H:1]([CH3:2])[NH2:3] → CC[C@](O)(Br)[C@H](O)[CH:1]=[CH2:2].[NH3:3] (loss of ammonia): broken C1–N3, C2–H4; formed N3–H4; barrier 325 ± 3 kJ/mol; reaction energy 95 ± 3 kJ/mol

CC[C@@:1](Br)([OH:2])[C@H:3](O)[C@H](C)N → CC/[C:1](Br)=[C:3](/O)C(C)N.[OH2:2] (loss of water): broken C1–O2, C3–H4; formed O2–H4; barrier 363 ± 3 kJ/mol; reaction energy 72 ± 3 kJ/mol

C[C@H](N)[C@@H](O)[C@@:2](Br)([CH2:1]C)[OH:3] → C[C@H](N)[C@@H](O)[C:2](Br)=[O:3].C[CH3:1] (loss of ethane): broken C1–C2, O3–H4; formed C1–H4; barrier 364 ± 3 kJ/mol; reaction energy 58 ± 3 kJ/mol

CC[C@](O)(Br)[C@H:1]([OH:2])[C@H:3](C)N → CCC(O)(Br)[CH:1]=[O:2].C[CH2:3]N (fragmentation): broken C1–C3, O2–H4; formed C3–H4; barrier 395 ± 3 kJ/mol; reaction energy 90 ± 3 kJ/mol


C=C1N=CB(N)[NH:1]C1=[O:2] → C=C1N=CB(N)[N:1]=C1[OH:2] ([1,3] hydrogen shift): broken N1–H3; formed O2–H3; barrier 190 ± 3 kJ/mol; reaction energy 63 ± 3 kJ/mol

NB1NC(=O)C(=[CH2:1])N=[CH:2]1 → NB1NC(=O)C2=N[CH:2]1[CH2:1]2 (ring closure (ring of 4)): formed C1–C2; barrier 300 ± 3 kJ/mol; reaction energy 239 ± 3 kJ/mol

NB1C=N[C:2](=[CH2:1])C(=O)[NH:3]1 → NB1C=N[C:2]2([CH3:1])C(=O)[N:3]12 (rearrangement): broken N3–H4; formed C1–H4, C2–N3; barrier 383 ± 3 kJ/mol; reaction energy 161 ± 3 kJ/mol

C=C1N=[CH:1][B:2](N)[NH:3]C1=O → C=C(N=[CH2:1])C(=O)/[N:3]=[B:2]/N (rearrangement): broken C1–B2, N3–H4; formed C1–H4; barrier 406 ± 3 kJ/mol; reaction energy 211 ± 3 kJ/mol

NB1NC(=O)[C:2](=[CH2:1])N=[CH:3]1 → NB1NC(=O)[C:2]2([CH3:1])N=[C:3]12 (rearrangement): broken C3–H4; formed C1–H4, C2–C3; barrier 428 ± 3 kJ/mol; reaction energy 173 ± 3 kJ/mol


C[N:2](/C=C(/CCl)[CH3:1])[Cl:3] → C/[N:2]=C/C(CCl)=[CH2:1].[ClH:3] (loss of hydrogen chloride): broken C1–H4, N2–Cl3; formed Cl3–H4; barrier 109 ± 3 kJ/mol; reaction energy -57 ± 2 kJ/mol

C[N:2](/C=C(/CCl)[CH3:1])[Cl:3] → C/[N:2]=C\C(CCl)=[CH2:1].[ClH:3] (loss of hydrogen chloride): broken C1–H4, N2–Cl3; formed Cl3–H4; barrier 171 ± 2 kJ/mol; reaction energy -28 ± 2 kJ/mol

C/C(=C\[N:1]([CH3:2])[Cl:3])CCl → C/C(=C\[N:1]=[CH2:2])CCl.[ClH:3] (loss of hydrogen chloride): broken N1–Cl3, C2–H4; formed Cl3–H4; barrier 208 ± 9 kJ/mol; reaction energy -56 ± 2 kJ/mol


C[C:2]1(C#[CH:1])NO[CH2:4][NH:3]1 → C[C:2](=C=[CH2:1])NO[CH:4]=[NH:3] (rearrangement): broken C2–N3, C4–H5; formed C1–H5; barrier 204 ± 3 kJ/mol; reaction energy -12 ± 2 kJ/mol

C#[C:1][C:2]1(C)NCO[NH:3]1 → C#[CH:1].C[C:2]1=[N:3]OCN1 (loss of acetylene): broken C1–C2, N3–H4; formed C1–H4; barrier 249 ± 2 kJ/mol; reaction energy 26 ± 2 kJ/mol

C#C[C:1]1(C)[NH:2]CO[NH:3]1 → C#C/[C:1](C)=[N:2]\CO[NH2:3] (rearrangement): broken C1–N3, N2–H4; formed N3–H4; barrier 254 ± 2 kJ/mol; reaction energy 25 ± 2 kJ/mol

C#CC1(C)N[O:3][CH2:2][NH:1]1 → C#CC(C)(N[OH:3])[N:1]=[CH2:2] (rearrangement): broken N1–H4, C2–O3; formed O3–H4; barrier 281 ± 2 kJ/mol; reaction energy 37 ± 2 kJ/mol

C#C[C:1]1(C)[NH:2]CO[NH:3]1 → C#C/[C:1](C)=[N:3]/OC[NH2:2] (rearrangement): broken C1–N2, N3–H4; formed N2–H4; barrier 289 ± 2 kJ/mol; reaction energy -28 ± 2 kJ/mol


CC(C)=[C:1]1[NH:2][O:3][C:4]1(C)Cl → CC(C)=[C:1]=[NH:2].C[C:4](Cl)=[O:3] (retro-[2+2] cycloaddition): broken C1–C4, N2–O3; barrier 117 ± 9 kJ/mol; reaction energy -122 ± 3 kJ/mol

CC(=C1NO[C:2]1(C)[Cl:3])[CH3:1] → CC(C1=[C:2](C)ON1)=[CH2:1].[ClH:3] (loss of hydrogen chloride): broken C1–H4, C2–Cl3; formed Cl3–H4; barrier 145 ± 3 kJ/mol; reaction energy 84 ± 3 kJ/mol


C/C=C(\OC)[CH:1]([Cl:2])[CH2:3]C → C/C=C(OC)/[CH:1]=[CH:3]/C.[ClH:2] (loss of hydrogen chloride): broken C1–Cl2, C3–H4; formed Cl2–H4; barrier 196 ± 3 kJ/mol; reaction energy 60 ± 3 kJ/mol

CC[CH:2](/C(OC)=[CH:1]/C)[Cl:3] → CC/[CH:2]=C(/OC)[CH:1](C)[Cl:3] ([1,3] shift of a group): broken C2–Cl3; formed C1–Cl3; barrier 217 ± 3 kJ/mol; reaction energy -7 ± 3 kJ/mol

CO/C(=[CH:1]\C)[CH:2](Cl)[CH2:3][CH3:4] → CO/C([CH2:1]C)=[CH:2]/Cl.[CH2:3]=[CH2:4] (loss of ethylene): broken C2–C3, C4–H5; formed C1–H5; barrier 266 ± 3 kJ/mol; reaction energy 110 ± 3 kJ/mol

CCC(Cl)/C(=[CH:1]/C)[O:2][CH3:3] → CCC(Cl)C([CH:1](C)[CH3:3])=[O:2] ([1,3] shift of a group): broken O2–C3; formed C1–C3; barrier 320 ± 3 kJ/mol; reaction energy -95 ± 3 kJ/mol

C/C=[C:1](\[O:2]C)[CH:3](Cl)CC → CC=[C:1]=[C:3](Cl)CC.C[OH:2] (loss of methanol): broken C1–O2, C3–H4; formed O2–H4; barrier 323 ± 3 kJ/mol; reaction energy 126 ± 3 kJ/mol


B/C=[C:1](\C#[CH:2])[CH2:3][SH:4] → BC=[C:1]=C=[CH2:2].[CH2:3]=[S:4] (fragmentation): broken C1–C3, S4–H5; formed C2–H5; barrier 199 ± 2 kJ/mol; reaction energy 143 ± 2 kJ/mol

B/C=C(/C[SH:3])[C:1]#[CH:2] → B/C=C1/C[S:3][C:1]1=[CH2:2] (rearrangement): broken S3–H4; formed C1–S3, C2–H4; barrier 203 ± 9 kJ/mol; reaction energy -70 ± 2 kJ/mol

B/[CH:1]=[C:2](\C#C)C[SH:3] → B[CH2:1][C:2]1(C#C)C[S:3]1 (rearrangement): broken S3–H4; formed C1–H4, C2–S3; barrier 213 ± 2 kJ/mol; reaction energy 16 ± 2 kJ/mol

C(/C(=[CH:2]/[BH2:1])[C:3]#[CH:4])[SH:5] → C1C(=[CH2:2])[C:3]([BH2:1])=[CH:4][S:5]1 (rearrangement): broken B1–C2, S5–H6; formed B1–C3, C2–H6, C4–S5; barrier 290 ± 2 kJ/mol; reaction energy -165 ± 2 kJ/mol


C1C[C:2]2(CC[CH2:3][O:4]2)C(=[CH2:1])O1 → C1C[C:2](CC[CH:3]=[O:4])=C([CH3:1])O1 (rearrangement): broken C2–O4, C3–H5; formed C1–H5; barrier 232 ± 2 kJ/mol; reaction energy -8 ± 2 kJ/mol

C=C1OC[CH2:1][C:2]12CCC[O:3]2 → C=C1OC[CH:1]=[C:2]1CCC[OH:3] (rearrangement): broken C1–H4, C2–O3; formed O3–H4; barrier 274 ± 2 kJ/mol; reaction energy 25 ± 2 kJ/mol

C=C1OCCC12C[CH2:1][CH2:2][O:3]2 → C=C1OCCC1(C[CH:1]=[CH2:2])[OH:3] (rearrangement): broken C1–H4, C2–O3; formed O3–H4; barrier 360 ± 2 kJ/mol; reaction energy 40 ± 2 kJ/mol

C1CO[C:4]2(C1)C(=[CH2:1])O[CH2:2][CH2:3]2 → C1CO/[C:4](=C(\O[CH:2]=[CH2:3])[CH3:1])C1 (rearrangement): broken C2–H5, C3–C4; formed C1–H5; barrier 361 ± 9 kJ/mol; reaction energy 75 ± 2 kJ/mol


Cl[SiH]1CCOC2=C1[CH2:1][O:2]2 → Cl[SiH]1CCOC(=[O:2])C1=[CH2:1] (ring opening): broken C1–O2; barrier 89 ± 3 kJ/mol; reaction energy -119 ± 3 kJ/mol


C[C@@]1(/C(=C\Br)[C@@H:1](C)[CH2:2][NH2:3])CS1 → CC1(/C(=C\Br)[C:1](C)=[CH2:2])CS1.[NH3:3] (loss of ammonia): broken C1–H4, C2–N3; formed N3–H4; barrier 296 ± 3 kJ/mol; reaction energy 47 ± 3 kJ/mol

C[C@@]1(/[C:2]([C@@H:1](C)CN)=[CH:3]\[Br:4])CS1 → C[C@@]1(/[C:2](=[CH:3]\[C@@H:1](C)CN)[Br:4])CS1 (rearrangement): broken C1–C2, C3–Br4; formed C1–C3, C2–Br4; barrier 364 ± 3 kJ/mol; reaction energy -5 ± 3 kJ/mol


CN[O:1][C@:2](C)([C@@H](C)N)[NH2:3] → CC(N)[C:2](C)=[NH:3].CN[OH:1] (fragmentation): broken O1–C2, N3–H4; formed O1–H4; barrier 225 ± 3 kJ/mol; reaction energy 78 ± 3 kJ/mol


CC([CH:3](C)[S:2]N=[CH2:1])=[CH2:4] → C/C(=[CH:3]/C)[CH2:4][CH2:1]N=[S:2] ([3,3] sigmatropic shift): broken S2–C3; formed C1–C4; barrier 107 ± 2 kJ/mol; reaction energy 58 ± 9 kJ/mol

CC(S[N:2]=[CH2:1])C(=[CH2:3])[CH3:4] → CC1S[N:2]([CH3:1])[CH2:3]C1=[CH2:4] (rearrangement): broken C4–H5; formed C1–H5, N2–C3; barrier 185 ± 2 kJ/mol; reaction energy -22 ± 2 kJ/mol

C=C(C)[CH:3]([S:2]N=[CH2:1])[CH3:4] → C=C(C)[CH:3]=[CH2:4].N([CH3:1])=[S:2] (fragmentation): broken S2–C3, C4–H5; formed C1–H5; barrier 230 ± 2 kJ/mol; reaction energy 156 ± 9 kJ/mol

CC(C(C)S[N:2]=[CH2:1])=[CH2:3] → CC1=[CH:3][CH2:1][NH:2]SC1C (rearrangement): broken C3–H4; formed C1–C3, N2–H4; barrier 357 ± 3 kJ/mol; reaction energy -65 ± 2 kJ/mol